Isomers, calculated energies in kcal/mol (electronic energies, gas phase; best shapes found; ±0.4 kcal/mol)

C#CC(=O)CN(O)CC=O  0.0
O=CC#CCN(O)CC=O  3.6
ON1CC2=C=COC(C1)O2  28.3

C/C(F)=C(/CCl)SN=O  0.0
CC(F)(N=O)C(=S)CCl  6.2
CC(F)(N=O)/C(S)=C\Cl  10.0

CC(Cl)CC=N  0.0
CC(Cl)/C=C/N  1.1
CC(C=N)CCl  1.2

CC1=C(C)C(C=O)CO1  0.0
C=C1[C@H]2CO[C@]1(C)OC2  9.3
CC1=C2COCC2CO1  11.7
C=C1OCC(CO)C1=C  13.8
C=CC1(C)OC=CCO1  14.6
C=CC1COC(=C)OC1  21.3